Calculated reactions, lowest barriers found (gas phase, electronic energies; reactants and products apart; from a machine-learned potential)

Start: C/C=C\SSC.CO/C(Cl)=C/O

| product | reaction energy (kcal/mol) | barrier (kcal/mol) |
|---|---|---|
| CC[C@H](SSC)[C@](Cl)(C=O)OC | -29.9 ± 0.8 | 30.0 ± 0.8 |
| CO/C(Cl)=C/OC(C)CSSC | -14.4 ± 0.8 | 53.8 ± 0.8 |

Start: CNN=C=CP.O/C=C(\F)CP

| product | reaction energy (kcal/mol) | barrier (kcal/mol) |
|---|---|---|
| CN/N=C(\CP)C(F)(C=O)CP | -43.6 ± 0.8 | 25.6 ± 0.8 |
| CN/N=C(\C=P)[C@H](O)[C@@H](F)CP | -38.1 ± 0.8 | 28.8 ± 0.9 |
| CNN[C][C@H](P)[C@@](F)(C=O)CP | -0.8 ± 0.8 | 32.8 ± 0.8 |
| CN/N=C(/C=P)C(F)(CO)CP | -32.2 ± 0.8 | 40.0 ± 0.8 |

Start: BC(C)=C=N.CP1C=NC1Cl

| product | reaction energy (kcal/mol) | barrier (kcal/mol) |
|---|---|---|
| B[C@](C)(C=N)[C@@H]1N=C(Cl)P1C | -21.4 ± 0.8 | 37.1 ± 0.8 |
| BC(C)=C=NP(C)C(Cl)N=C | -31.8 ± 0.8 | 51.9 ± 0.8 |

Start: C=C1CC(=O)P(CO)C1

| product | reaction energy (kcal/mol) | barrier (kcal/mol) |
|---|---|---|
| C=C1CP=C(O)C1.C=O | 27.9 ± 0.6 | 31.0 ± 0.6 |
| C=C(C)CC(=O)/P=C/O | 15.7 ± 0.6 | 49.5 ± 0.7 |
| CC12CC(=O)P(CO1)C2 | -11.5 ± 0.6 | 56.8 ± 0.7 |
| C=C1CPC(=O)C1.C=O | 22.9 ± 0.6 | 59.2 ± 0.6 |
| C=C1CC(=O)P(=C)(O)C1 | 5.5 ± 0.6 | 65.2 ± 0.6 |
| C=C1CO/C(=P/CO)C1 | 24.9 ± 0.6 | 69.4 ± 2.1 |
| C=C1C=C(O)P(CO)C1 | 5.7 ± 0.6 | 72.0 ± 0.6 |

Start: CN1CCSCC1(O)S

| product | reaction energy (kcal/mol) | barrier (kcal/mol) |
|---|---|---|
| CN1CCSCC1=O.S | -3.6 ± 0.6 | 22.5 ± 0.6 |
| C[NH+]1CCSCC1(O)[S-] | 12.5 ± 0.6 | 30.2 ± 0.6 |
| CN1CCSC=C1O.S | 19.2 ± 0.6 | 34.4 ± 0.6 |
| CNCCSCC(=O)S | 2.9 ± 0.6 | 39.2 ± 0.6 |
| CN1CCSCC1=S.O | -0.7 ± 0.6 | 41.0 ± 0.6 |

Start: C[C@H](Cl)[C@H](O)C=N

| product | reaction energy (kcal/mol) | barrier (kcal/mol) |
|---|---|---|
| C[C@H](Cl)[C@@H]1O[C@H]1N | 13.4 ± 0.5 | 42.5 ± 0.5 |
| C[C@@H](O)[C@@H](Cl)C=N | 1.6 ± 0.5 | 54.1 ± 0.5 |
| C/C=C(\O)C=N.Cl | 16.9 ± 0.5 | 57.1 ± 0.5 |
| C=CC(O)C=N.Cl | 22.9 ± 0.5 | 58.0 ± 0.5 |
| C=CCl.N/C=C\O | 31.7 ± 0.5 | 64.5 ± 0.5 |
| CC(Cl)/C(O)=C\N | 5.4 ± 0.5 | 71.6 ± 0.5 |
| C/C(Cl)=C/C=N.O | 12.4 ± 0.5 | 74.7 ± 0.5 |
| CC(Cl)C=C=N.O | 22.2 ± 0.5 | 88.5 ± 0.5 |
| N[C@@H]1C[C@H](Cl)[C@@H]1O | 10.2 ± 0.5 | 100.3 ± 0.5 |